Calculated relative energies of isomers, kJ/mol (gas phase, electronic energies; best shapes found)

isomer,energy
CC#CC1=C(Cl)CCC1,0
CC#CC1=CCCC1Cl,1 ± 3
ClCC#CC1=CCCC1,28 ± 3
C=C=C=C1CCCC1Cl,59 ± 3

isomer,energy
NC(F)(C#CCl)NSO,0
NC(=C=C(Cl)SO)NF,167 ± 3
NC(=C=C(Cl)NF)SO,179 ± 3
NC(C#CCl)(NF)SO,211 ± 3

isomer,energy
C/C(S)=N\OPO,0
CC1([S-])[NH+](O)P1O,118 ± 2
CC(S)(N=O)PO,121 ± 2
CC([S-])([NH+]=O)PO,170 ± 2

isomer,energy
CN(N)C(=S)C=C=CN,0
CN(N)/C(S)=C/C#CN,65 ± 3
CN(N)C(S)C=C=C=N,104 ± 3
C[NH+](N)/C([S-])=C/C#CN,124 ± 3

isomer,energy
COC(C)(N)/C(C)=N/S,0
C/C=[N+](\[S-])C(C)(N)OC,6 ± 9
COC(C)(N)/C(C)=N\S,8 ± 9
C/C=[N+](/[S-])C(C)(N)OC,39 ± 9
CO[C@@](C)(N)[C@H](C)N=S,81 ± 9

isomer,energy
C=C(C(C)=S)C(O)CCl,0
C/C(S)=C(/C=C/Cl)CO,26 ± 3
CC(=S)[C@@H]1CO[C@H]1CCl,47 ± 3
C/C(S)=C1\COC1CCl,61 ± 3

isomer,energy
C[C@@H]1CCC[C@]1(C)Cl,0
C[C@@H]1CCC[C@@]1(C)Cl,8 ± 2
C=CC(C)C(C)(C)Cl,73 ± 2

isomer,energy
O=C1NCC2=NOC(=O)C12,0
O=C1NCc2[nH]oc(=O)c21,4 ± 3
O=C=C1C(=O)NC/C1=N\O,40 ± 3
O=C=C1C(=O)NCC1N=O,125 ± 3
O=C=C1C(O)=NCC1N=O,174 ± 3
O=C=CC(CN=C=O)N=O,192 ± 3
N=CC(N=O)C(=C=O)C=O,234 ± 3

isomer,energy
N#CC#C/C(F)=C\C=O,0
N#CC#C/C(F)=C/C=O,2 ± 3
N#CC1=C=C(F)OC=C1,51 ± 3
N#CC#CC1(F)C=CO1,110 ± 3

isomer,energy
C=C1S[C@@H](CC)N(CC)[C@@H]1O,0
C=C(C=O)SC(CC)NCC,43 ± 3
C/C=C/N(CC)C(O)C(C)=S,50 ± 3